Lowest calculated barriers found (gas phase, electronic energies; relative to the pair in contact; products in contact; ±3 kJ/mol)

C/C=C/CCl.C=[N+]([O-])[O-]

| product | barrier (kJ/mol) | reaction energy (kJ/mol) |
|---|---|---|
| C=CC(C)C[N+](=O)[O-].[Cl-] | 63 | -147 |
| C/C=C/CC[N+](=O)[O-].[Cl-] | 68 | -161 |
| C=CC(C)O[N+](=C)[O-].[Cl-] | 70 | -53 |
| C=[N+]([O-])OC/C=C/C.[Cl-] | 70 | -44 |
| C[C@@H]([O-])[C@@H](CCl)CN=O | 103 | -44 |
| C/C=C/[CH-]Cl.C[N+](=O)[O-] | 111 | 93 |
| C=CC=C.C[N+](=O)[O-].[Cl-] | 114 | -77 |
| C=CC=C.C=[N+]([O-])O.[Cl-] | 114 | -5 |